Calculated relative energies of isomers, kJ/mol (electronic energies, gas phase; best shapes found; from a machine-learned potential, ±3 kJ/mol)

C=CC/C=C(\CP)OC=O  0
C[C@@H]1C=C[C@@]1(CP)OC=O  11
O=CO[C@]1(CP)C[C@H]2C[C@H]21  35
O[C@@H]1O[C@]2(CP1)C[C@H]1C[C@H]12  56
O[C@H]1O[C@]2(CP1)C[C@H]1C[C@H]12  57
O=CPC[C@@]1(O)C[C@H]2C[C@H]21  78

C[C@H]1[C@@H](C)[C@@H](N)O[C@H]1NS  0
C[C@@H]([C@@H](C)C=N)[C@@H](O)NS  42
C[C@H]1[C@@H](C)CNO[C@H]1NS  145
C=C(C)[C@H](C)[C@H](NS)ON  211